Easiest reactions found, calculated (electronic energies, gas phase; reactants and products apart; from a machine-learned potential)

**C=C=C1CC1CO**

| product | barrier (kcal/mol) | reaction energy (kcal/mol) | kind |
|---|---|---|---|
| CC#CC/C=C/O | 46.6 ± 0.3 | -20.2 ± 0.3 |  |
| C=C1C(=C)C1CO | 49.0 ± 2.0 | -0.2 ± 0.3 | [1,3] shift of a group |
| C=CC1=CC1.C=O | 54.8 ± 0.3 | 21.3 ± 0.3 | loss of formaldehyde |
| CC1=C2CC2CO1 | 63.1 ± 0.4 | -0.6 ± 0.3 |  |

**C=NC(C)S.S=C=NC1CC1**

| product | barrier (kcal/mol) | reaction energy (kcal/mol) | kind |
|---|---|---|---|
| C=NC(C)SS[C]NC1CC1 | 39.7 ± 0.9 | 11.4 ± 0.8 | addition |
| C/C(S)=N/CC(=S)NC1CC1 | 39.8 ± 0.9 | -28.6 ± 0.8 | addition |
| C/C(S)=N/C/C(S)=N/C1CC1 | 40.9 ± 0.8 | -17.1 ± 0.8 | addition |